Computed reactant, transition state and product (electronic energies, gas phase; ±0.6 kcal/mol)

C=C(N)C(=O)SC → CC1(N)CSC1=O

Start (Å)
C 0.75 -0.78 -0.97
C 0.60 -0.66 0.35
N 0.58 -1.70 1.27
C 0.51 0.68 1.02
O 1.02 0.84 2.11
S -0.29 2.07 0.28
C -1.46 1.42 -0.94
H 0.73 0.09 -1.61
H 0.93 -1.74 -1.43
H 0.92 -1.42 2.18
H 1.00 -2.55 0.95
H -1.81 0.44 -0.64
H -1.02 1.38 -1.93
H -2.29 2.12 -0.94

Saddle point (Å), 48 kcal/mol above the start
C 0.05 -0.76 -0.92
C 0.58 -0.53 0.39
N 0.82 -1.54 1.26
C 0.60 0.77 1.04
O 1.24 1.00 2.05
S -0.66 1.95 0.57
C -1.26 1.57 -0.99
H 0.62 -0.31 -1.73
H -0.18 -1.81 -1.12
H 1.19 -1.29 2.15
H 0.99 -2.47 0.91
H -0.91 -0.01 -0.98
H -0.62 1.78 -1.84
H -2.30 1.85 -1.11

Product (Å), -11 kcal/mol from the start
C -0.83 -1.10 -0.45
C 0.15 -0.02 -0.02
N 1.50 -0.45 -0.26
C -0.17 0.44 1.42
O -0.07 -0.10 2.48
S -0.73 2.08 0.94
C -0.15 1.36 -0.64
H -0.66 -1.34 -1.50
H -0.68 -2.00 0.15
H 2.17 0.21 0.12
H 1.67 -1.34 0.20
H -1.86 -0.77 -0.31
H 0.74 1.86 -1.01
H -0.92 1.36 -1.41

Bond lengths, start to saddle to product (Å; atoms in order): C7-H12 1.09, 1.62, 2.75; C1-H12 2.86, 1.22, 1.09; C2-C7 3.20, 3.11, 1.55


C[C@H](O)[C@](N)([SiH3])O[C@@H](C)N → CC(N)O.C[C@@H]1O[C@@]1(N)[SiH3]

Start (Å)
C 2.64 0.43 -0.08
C 1.37 0.32 0.75
N 1.51 1.11 1.95
O 0.30 0.75 -0.10
C -1.01 0.11 0.02
N -1.38 -0.39 1.31
Si -2.20 1.52 -0.45
C -1.09 -1.01 -1.02
C -0.17 -2.20 -0.77
O -0.83 -0.45 -2.30
H 2.78 1.47 -0.38
H 3.50 0.11 0.51
H 2.56 -0.18 -0.98
H 1.21 -0.71 1.05
H 1.65 2.08 1.70
H 0.67 1.05 2.51
H -1.48 0.33 2.01
H -0.81 -1.15 1.65
H -1.65 2.38 -1.50
H -2.37 2.31 0.79
H -3.51 0.97 -0.85
H -2.12 -1.36 -1.05
H -0.38 -2.69 0.18
H 0.88 -1.89 -0.79
H -0.32 -2.93 -1.57
H -0.04 0.09 -2.20

Saddle point (Å), 36 kcal/mol above the start
C 2.61 0.47 -0.63
C 1.56 0.69 0.43
N 2.04 1.64 1.41
O 0.35 1.13 -0.15
C -1.56 -0.31 0.29
N -1.39 -0.65 1.53
Si -2.43 1.29 -0.25
C -1.18 -1.19 -0.87
C -0.25 -2.35 -0.51
O -0.69 -0.34 -1.82
H 2.84 1.42 -1.12
H 3.52 0.06 -0.20
H 2.24 -0.21 -1.40
H 1.38 -0.25 0.98
H 2.21 2.52 0.95
H 1.32 1.81 2.09
H -1.65 -0.03 2.28
H -0.90 -1.50 1.77
H -1.72 2.25 -1.08
H -2.80 1.91 1.05
H -3.67 0.79 -0.89
H -2.15 -1.63 -1.16
H -0.67 -3.02 0.25
H 0.72 -1.99 -0.17
H -0.09 -2.94 -1.41
H 0.08 0.55 -0.99

Product (Å), 16 kcal/mol from the start
C 2.98 0.63 -0.93
C 2.20 0.97 0.32
N 2.93 1.91 1.12
O 0.92 1.51 -0.02
C -1.79 -0.33 0.16
N -1.23 -0.24 1.45
Si -3.13 0.92 -0.21
C -1.73 -1.59 -0.60
C -1.07 -2.83 -0.10
O -0.87 -0.51 -1.01
H 3.16 1.53 -1.51
H 3.94 0.19 -0.67
H 2.42 -0.08 -1.55
H 2.05 0.07 0.92
H 3.08 2.76 0.58
H 2.38 2.17 1.93
H -0.76 0.65 1.57
H -0.57 -0.98 1.65
H -2.58 2.27 -0.02
H -4.27 0.72 0.70
H -3.56 0.73 -1.61
H -2.53 -1.77 -1.31
H -1.79 -3.44 0.46
H -0.22 -2.62 0.55
H -0.71 -3.42 -0.94
H 0.46 0.85 -0.55

Bond lengths, start to saddle to product (Å; atoms in order): O4-C5 1.46, 2.44, 3.29; O10-H26 0.96, 1.44, 1.96; O4-H26 2.22, 1.06, 0.97; C5-O10 2.39, 2.28, 1.50